Lowest calculated barriers found (electronic energies, gas phase; reactants and products apart; closed-shell steps only; ±0.6 kcal/mol)

# C[C@@]1(CP)C[C@@H]1O
* C=C(C)CC=O.P, Ea = 56.5 kcal/mol, ΔE 6.5 kcal/mol
* C=C(CP)CCO, Ea = 65.4 kcal/mol, ΔE -5.1 kcal/mol
* C[C@H](O)[C@]1(C)CP1, Ea = 68.4 kcal/mol, ΔE -14.9 kcal/mol
* CC(C)(C=O)CP, Ea = 70.0 kcal/mol, ΔE -17.8 kcal/mol
* C/C(=C\P)C(C)O, Ea = 70.8 kcal/mol, ΔE -10.1 kcal/mol
* CC1(CP)C=C1.O, Ea = 82.5 kcal/mol, ΔE 37.5 kcal/mol  (loss of water)


# C/C=C1/OC(=O)S1
* CC=C=O.O=C=S, Ea = 35.8 kcal/mol, ΔE -3.3 kcal/mol  (retro-[2+2] cycloaddition)


# CC(O)(O)CC(N)(N)F
* CC(O)(O)CC(=N)N.F, Ea = 28.9 kcal/mol, ΔE 9.1 kcal/mol  (loss of hydrogen fluoride)
* CC(=O)CC(N)(N)F.O, Ea = 49.0 kcal/mol, ΔE 11.7 kcal/mol  (loss of water)
* CC(O)(O)/C=C(\N)F.N, Ea = 77.3 kcal/mol, ΔE 26.9 kcal/mol  (loss of ammonia)
* CC(O)(O)/C=C(/N)F.N, Ea = 81.3 kcal/mol, ΔE 31.1 kcal/mol  (loss of ammonia)


# NC1=NC1C(=O)F
* NC#[N+]/C=C(\[O-])F, Ea = 38.5 kcal/mol, ΔE 7.1 kcal/mol  (ring opening)
* NC#[N+]/C=C(/[O-])F, Ea = 46.0 kcal/mol, ΔE 7.9 kcal/mol  (ring opening)
* N=C=N/C=C(\O)F, Ea = 46.2 kcal/mol, ΔE 2.5 kcal/mol
* F.NC1=NC1=C=O, Ea = 66.7 kcal/mol, ΔE 49.9 kcal/mol  (loss of hydrogen fluoride)
* F.NC1=C=N1.[C-]#[O+], Ea = 73.7 kcal/mol, ΔE 54.2 kcal/mol
* N=C=NCC(=O)F, Ea = 74.8 kcal/mol, ΔE -16.3 kcal/mol
* NC1=NC/1=C(/O)F, Ea = 82.4 kcal/mol, ΔE 38.2 kcal/mol  ([1,3] hydrogen shift)


# C=C=C(CC)[SiH](C)O
* CC#CCC.C[SiH]=O, Ea = 39.1 kcal/mol, ΔE 43.8 kcal/mol
* C=C.CC#C[SiH](C)O, Ea = 54.7 kcal/mol, ΔE 19.9 kcal/mol  (loss of ethylene)
* C=C=CCC.C[SiH]=O, Ea = 61.8 kcal/mol, ΔE 47.3 kcal/mol
* C=C=CCC.C[Si-]=[OH+], Ea = 73.0 kcal/mol, ΔE 48.0 kcal/mol
* C.C#C/C(CC)=[SiH]\O, Ea = 84.5 kcal/mol, ΔE 52.0 kcal/mol  (loss of methane)


# C=C/C(C(N)=O)=C(/C)Cl
* C=C/C(C(=C)Cl)=C(\N)O, Ea = 35.1 kcal/mol, ΔE 20.0 kcal/mol  ([1,5] hydrogen shift)
* CC1(Cl)CC=C1C(N)=O, Ea = 48.0 kcal/mol, ΔE 4.5 kcal/mol  (ring closure (ring of 4))
* C=C/C(C(=C)Cl)=C(/[NH3+])[O-], Ea = 52.1 kcal/mol, ΔE 39.0 kcal/mol  ([1,5] hydrogen shift)
* C=C[C@@]1([C@@H](C)Cl)NC1=O, Ea = 68.4 kcal/mol, ΔE 34.0 kcal/mol
* C=C=C(C=C)C(N)=O.Cl, Ea = 74.1 kcal/mol, ΔE 30.0 kcal/mol  (loss of hydrogen chloride)
* C=C/C=C(/C)Cl.N=C=O, Ea = 74.1 kcal/mol, ΔE 13.7 kcal/mol  (loss of isocyanic acid)
* C=C(Cl)/C(=C/C)C(N)=O, Ea = 88.8 kcal/mol, ΔE 1.4 kcal/mol  ([1,5] hydrogen shift)


# C1N[C@@H]2SS[C@H]12.N=C(Cl)C1=CC1
* N/C(Cl)=C1/C[C@@H]1[C@]12NC[C@H]1SS2, Ea = 47.5 kcal/mol, ΔE -41.6 kcal/mol  (addition)
* N=C(Cl)C1(N2C[C@H]3SS[C@H]32)CC1, Ea = 77.2 kcal/mol, ΔE -49.5 kcal/mol  (addition)


# C=C1[C@@H](N)[C@@H](C)[C@]1(C)CF
* C=C(C=N)C(C)(CC)CF, Ea = 88.3 kcal/mol, ΔE -3.9 kcal/mol